Calculated reaction energies (electronic energies, gas phase; reactants and products apart; from a machine-learned potential, ±0.7 kcal/mol)

reaction, reaction energy (kcal/mol)
CC1OC=C1O.NCCCCP -> C[C@@H]1OC[C@@]1(O)PCCCCN | -32
C/C(O)=N\F.C[C@@]12B[C@@H]1N2 -> C/C(=N\F)O[BH-]1C2[NH2+]C12C | -35
OC1(Cl)C=C(S)O1 -> O=C(S)/C=C(/O)Cl | -30
OC1(Cl)C=C(S)O1 -> O=C(S)/C=C(\O)Cl | -40
OC1(Cl)C=C(S)O1 -> Cl.O=C1C=C(S)O1 | -4
OC1(Cl)C=C(S)O1 -> Cl.O=C(O)C=C=S | -26
C=C=CNO.S=C1NCCS1 -> C=C/C=[NH+]\[O-].SC1=NCCS1 | -11
C=C=CNO.S=C1NCCS1 -> ON/C=C\CSC1=NCCS1 | -29
C=C=CNO.S=C1NCCS1 -> C/C(=C\NO)N1CCSC1=S | -36
C=C=CNO.S=C1NCCS1 -> C/C(=C/NO)N1CCSC1=S | -38